Isomers by computed energy, kcal/mol (gas phase, electronic energies; best shapes found; machine-learned potential, ±0.6 kcal/mol)

C[C@@]1(O)CC[C@@](C#N)(C=O)N1 < CC(=O)CCC(N)(C#N)C=O < CC1=CCC(N)(C=O)C(=N)O1 < C/C(O)=C/CC(N)(C#N)C=O < C=C(O)CCC(N)(C#N)C=O
0.0, 5.3, 8.0, 14.6, 18.7

CCC(C)CNCC#N < CCC(C)CC(=N)C=N < CC[C@@H](C)[C@@H]1NCC1=N < CC[C@@H](C)[C@@H]1NC=C1N
0.0, 3.2, 18.3, 25.8

CC1(CN)CCCO1 < C=C(O)CNCCC < C=C(CN)OCCC < CCCOC1(C)CN1
0.0, 12.5, 16.0, 27.7

CCC(N)(Cl)CC#N < CCC(N)(C#N)CCl < CCC(Cl)(C#N)CN < CCC([NH3+])(C#N)[CH-]Cl
0.0, 6.7, 9.5, 72.0